[R]C=C with methoxymethyl cation (addition): calculated barriers for 5 substituents R (gas phase, electronic energies; relative to the pair in contact; lowest routes found; machine-learned potential)

R = dihydroxyboryl: C=CB(O)O.C=[O+]C → C=[O+]CC(C)B(O)O

barrier, kcal/mol
C=CB(O)O.C=[O+]C → C=[O+]CC(C)B(O)O: 5.3 ± 0.6
C=C.C=[O+]C → C=[O+]CCC: 5.7 ± 0.2
C=CC1CO1.C=[O+]C → C=[O+]C[C@@H](C)[C@H]1CO1: 12.7 ± 0.3
C=CC(F)F.C=[O+]C → C=[O+]CC(C)C(F)F: 15.1 ± 0.6
C=CF.C=[O+]C → C=[O+]CC(C)F: 15.2 ± 0.4